[R]CC(=O)F with water: computed barriers for 17 substituents R (gas phase, electronic energies; relative to separate molecules; lowest routes found; machine-learned potential)

R = methoxymethyl: COCCC(=O)F.O → COCCC(=O)O.F

barrier, kJ/mol
NC(=O)CC(=O)F.O → F.NC(=O)CC(=O)O: 122 ± 2
NCC(=O)F.O → F.NCC(=O)O: 130 ± 2
O.O=C(F)Cc1ccccc1 → F.O=C(O)Cc1ccccc1: 132 ± 3
CC(C)(C)CC(=O)F.O → CC(C)(C)CC(=O)O.F: 132 ± 3
CC(C)CC(=O)F.O → CC(C)CC(=O)O.F: 134 ± 2
CC(=O)F.O → CC(=O)O.F: 136 ± 1
O.O=C(F)CC1CO1 → F.O=C(O)CC1CO1: 137 ± 2
COc1ccc(CC(=O)F)cc1.O → COc1ccc(CC(=O)O)cc1.F: 138 ± 4
NCCC(=O)F.O → F.NCCC(=O)O: 139 ± 2
N#Cc1ccc(CC(=O)F)cc1.O → F.N#Cc1ccc(CC(=O)O)cc1: 140 ± 4
O.O=C(F)CO → F.O=C(O)CO: 140 ± 2
O.O=C(F)C[N+](=O)[O-] → F.O=C(O)C[N+](=O)[O-]: 141 ± 2
O.O=C(O)CCC(=O)F → F.O=C(O)CCC(=O)O: 141 ± 3
CC(=O)CCC(=O)F.O → CC(=O)CCC(=O)O.F: 141 ± 3
O.O=C(F)COC(F)(F)F → F.O=C(O)COC(F)(F)F: 143 ± 3
O.O=C(O)CC(=O)F → F.O=C(O)CC(=O)O: 144 ± 2
COCCC(=O)F.O → COCCC(=O)O.F: 160 ± 2